Calculated start, saddle point and product (gas phase, no zero-point energy; from a machine-learned potential, ±0.7 kcal/mol)

CO[C@H](O)[C@@](C)(SN)SP → CC(C=O)(SN)SP.CO (loss of methanol)

Reactant (Å):
C 1.861 0.984 -2.334
O 1.263 1.034 -1.049
C 0.043 0.367 -1.006
O -0.967 1.077 -1.676
C -0.302 0.121 0.470
C -0.081 1.358 1.329
S -2.059 -0.417 0.493
N -2.321 -0.896 2.085
S 0.779 -1.179 1.176
P 0.154 -2.854 0.040
H 2.778 1.562 -2.276
H 1.203 1.413 -3.090
H 2.098 -0.047 -2.603
H 0.100 -0.588 -1.535
H -1.093 1.917 -1.225
H -0.428 1.177 2.344
H 0.975 1.619 1.359
H -0.638 2.204 0.925
H -1.664 -1.603 2.391
H -2.316 -0.121 2.733
H 1.308 -3.593 0.387
H -0.658 -3.501 1.002

Transition state (Å), 44 kcal/mol above it:
C 2.037 0.789 -2.074
O 1.121 1.340 -1.123
C -0.314 0.580 -1.005
O -0.997 1.603 -1.462
C -0.499 0.185 0.455
C -0.329 1.365 1.397
S -2.206 -0.493 0.509
N -2.352 -1.114 2.065
S 0.721 -1.088 0.953
P 0.110 -2.713 -0.268
H 2.810 1.529 -2.257
H 1.521 0.546 -3.003
H 2.476 -0.106 -1.641
H -0.188 -0.296 -1.655
H 0.285 2.012 -1.539
H -0.633 1.091 2.406
H 0.712 1.685 1.427
H -0.949 2.185 1.040
H -1.635 -1.796 2.281
H -2.366 -0.393 2.773
H 1.319 -3.410 -0.031
H -0.611 -3.465 0.690

Product (Å), at 8 kcal/mol:
C 2.992 1.649 -1.192
O 2.104 2.351 -0.343
C -0.735 0.312 -1.284
O -0.338 1.404 -1.617
C -0.930 -0.111 0.155
C -0.620 1.000 1.139
S -2.647 -0.729 0.275
N -2.772 -1.312 1.843
S 0.291 -1.459 0.460
P -0.506 -3.013 -0.746
H 3.102 2.139 -2.161
H 2.669 0.617 -1.353
H 3.962 1.631 -0.702
H -0.965 -0.461 -2.035
H 1.239 2.339 -0.761
H -0.836 0.670 2.154
H 0.431 1.281 1.085
H -1.229 1.871 0.906
H -2.093 -2.034 2.046
H -2.734 -0.584 2.542
H 0.720 -3.715 -0.742
H -1.073 -3.815 0.272

Changing bonds at start, saddle and product (Å; atoms numbered as listed): O2-C3 1.39, 1.63, 3.62; O4-H15 0.96, 1.35, 2.02; O2-H15 2.52, 1.15, 0.96